Loss of hydrogen fluoride, calculated barrier and reaction energy (gas phase, electronic energies; products apart; closed-shell steps only; machine-learned potential, ±0.6 kcal/mol)

(barrier, reaction energy; kcal/mol)
- CCC(F)OC(C)(C)C → C/C=C/OC(C)(C)C.F: 52.3, +21.0
- CC1=CCSC(F)=C1 → CC1=CCSC#C1.F: 90.8, +62.5
- C#CC1CCCC(C)=C1F → C#CC1=C=C(C)CCC1.F: 85.8, +49.1
- CSC(C)(F)C[SiH3] → C=C(C[SiH3])SC.F: 51.7, +14.8
- C[C@H]1C(=O)N[C@H](ON)[C@H]1F → CC1C=C(ON)NC1=O.F: 72.1, +15.2
- C=C=C=C(F)C=O → C#CC#CC=O.F: 74.8, +16.4
- C=C1C=C(F)CSC1 → C=C1C=C=CSC1.F: 85.7, +49.1
- COC1CN(F)CO1 → COC1CN=CO1.F: 49.0, -43.0